Calculated reaction energies (electronic energies, gas phase; products apart; closed-shell steps only; ±0.03 eV)

Start: CC(=O)CC(F)P(C)C

| product | reaction energy (eV) | kind |
|---|---|---|
| CC(=O)/C=C/P(C)C.F | +0.39 | loss of hydrogen fluoride |
| C/C(O)=C\C(F)P(C)C | +0.46 | [1,3] hydrogen shift |
| C=C(O)CC(F)P(C)C | +0.49 | [1,3] hydrogen shift |
| CP1C[C@](C)(O)C[C@H]1F | -0.14 |  |
| C=C=O.CC(F)P(C)C | +1.16 | loss of ketene |